Calculated reaction path (electronic energies, gas phase; ±3 kJ/mol)

O=C(CF)C[C@@H](O)[C@@H]1CO1 → C=C(O)CF.O=CC1CO1

Start (Å)
C 0.126 1.007 0.538
O -1.069 1.712 0.820
C -0.159 -0.266 -0.242
C -0.826 0.012 -1.558
O -1.172 1.115 -1.923
C -1.115 -1.162 -2.471
C 0.778 0.741 1.866
C 1.802 -0.279 2.073
O 0.461 -0.485 2.527
F -0.486 -2.314 -2.045
H 0.802 1.642 -0.046
H -1.426 1.988 -0.031
H 0.749 -0.839 -0.440
H -0.807 -0.926 0.340
H -0.778 -0.920 -3.477
H -2.191 -1.336 -2.484
H 0.775 1.606 2.520
H 2.107 -0.917 1.253
H 2.535 -0.140 2.856

Saddle point (Å), 177 kJ/mol above the start
C 0.241 1.104 0.451
O -0.795 1.835 0.363
C -0.301 -0.752 -0.175
C -0.991 -0.326 -1.288
O -2.003 0.481 -1.198
C -0.533 -0.563 -2.695
C 0.731 0.800 1.851
C 1.322 -0.442 2.338
O -0.017 -0.064 2.689
F 0.490 -1.482 -2.746
H 1.061 1.260 -0.264
H -1.716 1.169 -0.433
H 0.555 -1.388 -0.343
H -0.842 -0.863 0.756
H -0.182 0.379 -3.117
H -1.372 -0.926 -3.289
H 1.032 1.724 2.337
H 1.395 -1.303 1.689
H 2.032 -0.400 3.152

Product (Å), +92 kJ/mol from the start
C -0.078 2.029 1.221
O -0.965 1.302 0.840
C -0.531 -1.624 -0.604
C -0.702 -0.924 -1.725
O -1.177 0.346 -1.817
C -0.406 -1.428 -3.101
C 0.714 1.764 2.452
C 1.350 0.439 2.574
O 0.203 0.782 3.332
F 0.098 -2.711 -3.067
H 0.214 2.922 0.646
H -1.308 0.703 -0.928
H -0.152 -2.631 -0.666
H -0.795 -1.210 0.357
H 0.326 -0.783 -3.584
H -1.320 -1.433 -3.696
H 1.186 2.621 2.919
H 1.178 -0.283 1.786
H 2.272 0.357 3.134

Bond lengths, start to saddle to product (Å; atoms in order): C1–C3 1.52, 2.03, 4.11; O2–H12 0.96, 1.39, 1.90; O5–H12 2.10, 1.07, 0.97


C#CC(Br)=C=C1CBC1P → BCC(=C=C(Br)C#C)C=P

Start (Å)
C -1.538 3.338 -2.461
C -0.930 2.873 -1.527
C -0.214 2.347 -0.422
Br 0.545 3.657 0.752
C -0.047 1.077 -0.158
C 0.117 -0.190 0.102
C 1.127 -1.232 -0.394
B 0.111 -2.311 0.203
C -0.755 -1.176 0.847
P -0.039 -1.491 2.561
H -2.075 3.739 -3.284
H 1.206 -1.248 -1.483
H 2.132 -1.145 0.016
H -0.024 -3.487 0.133
H -1.826 -1.041 0.925
H 0.564 -2.758 2.310
H 1.180 -0.798 2.403

Saddle point (Å), 44 kJ/mol above the start
C -1.638 3.027 -2.749
C -1.018 2.669 -1.777
C -0.279 2.295 -0.627
Br 0.509 3.749 0.340
C -0.099 1.076 -0.188
C 0.128 -0.112 0.309
C 1.201 -1.116 -0.052
B 0.487 -2.433 0.537
C -0.760 -0.783 1.293
P -0.221 -1.537 2.709
H -2.184 3.335 -3.606
H 1.362 -1.145 -1.129
H 2.149 -0.868 0.427
H -0.427 -2.923 -0.052
H -1.816 -0.875 1.064
H 1.027 -3.147 1.341
H 1.110 -1.056 2.679

Product (Å), +3 kJ/mol from the start
C -1.916 2.230 -3.008
C -1.236 2.198 -2.011
C -0.430 2.191 -0.845
Br 0.295 3.889 -0.334
C -0.151 1.143 -0.119
C 0.140 0.088 0.620
C 1.333 -0.792 0.358
B 0.963 -2.323 0.362
C -0.736 -0.263 1.728
P -0.724 -1.666 2.650
H -2.513 2.253 -3.885
H 1.749 -0.554 -0.626
H 2.110 -0.563 1.092
H -0.035 -2.690 -0.176
H -1.516 0.454 1.968
H 1.771 -3.134 0.697
H 0.424 -2.307 2.051

Bond lengths, start to saddle to product (Å; atoms in order): B8–C9 1.57, 2.20, 3.00; P10–H16 1.43, 2.45, 3.49; B8–H16 2.20, 1.20, 1.19